Calculated reaction energies (electronic energies, gas phase; reactants and products apart; closed-shell steps only; from a machine-learned potential, ±0.02 eV)

reactant: O=C=[Si]1CC1.[C-]#[O+]
product: O[C]OC1=[Si]2CC12
reaction energy: 2.19 eV

reactant: C=NCN1CC1.[C-]#[N+]/C=C\N
product: N/C=[C-]\[N+]#CCNCN1CC1
reaction energy: 1.10 eV

reactant: CC(C)=C1CC1N
product: C=C1C(N)C1(C)C
reaction energy: 0.09 eV

reactant: CC(C)=C1CC1N
product: CC(C)[C@]12C[C@@H]1N2
reaction energy: 0.77 eV

reactant: N#CC(Br)C(=O)C=N
product: N#C/C(Br)=C(/[O-])C=[NH2+]
reaction energy: 0.36 eV

reactant: N#CC(Br)C(=O)C=N
product: N=C1N=CC(=O)C1Br
reaction energy: -0.28 eV

reactant: N#CC(Br)C(=O)C=N
product: N#C/C(Br)=C(\O)C=N
reaction energy: 0.08 eV

reactant: N#CC(Br)C(=O)C=N
product: N#CC(Br)C(O)=C=N
reaction energy: 0.89 eV

reactant: CCNC(C)(C)PN
product: CC[NH2+]C(C)(C)[P-]N
reaction energy: 1.47 eV

reactant: CCNC(C)(C)PN
product: C=C(C)NCC.NP
reaction energy: 0.95 eV

reactant: CCNC(C)(C)PN
product: C=C(C)PN.CCN
reaction energy: 0.84 eV

reactant: CCNC(C)(C)PN
product: C=C.CC(C)(N)PN
reaction energy: 0.82 eV

reactant: CCNC(C)(C)PN
product: C.CC/N=C(\C)PN
reaction energy: 0.50 eV

reactant: CCNC(C)(C)PN
product: CCNPC(C)(C)N
reaction energy: 0.02 eV

reactant: C#CC#CNC.FC1=NN2CC12
product: CNC1=C=C=CN2N3C[C@H]3[C@]12F
reaction energy: -0.40 eV

reactant: C#CC#CNC.FC1=NN2CC12
product: CNC#C/C=C/N1C(F)=C2CN21
reaction energy: 0.32 eV